Reactions found by calculation (gas phase, electronic energies; products apart)

reactant: N#C/[CH:1]=C/[O:2][CH:3](F)C=[CH2:4]
product: N#C[CH:1](C=[O:2])[CH2:4]/C=[CH:3]\F
bonds: broken O2–C3; formed C1–C4
barrier: 1.64 ± 0.03 eV
reaction energy: -0.30 ± 0.03 eV

reactant: C=[CH:4][CH:3](F)[O:2]/C=[CH:1]/C#N
product: C=[C:4]=[CH:3]F.N#C[CH2:1]C=[O:2]
bonds: broken O2–C3, C4–H5; formed C1–H5
barrier: 2.87 ± 0.03 eV
reaction energy: 1.47 ± 0.03 eV

reactant: C=[CH:3][CH:2](F)[O:1]/C=C/C#N
product: C=[C:3]=[CH:2]F.N#C/C=C/[OH:1]
bonds: broken O1–C2, C3–H4; formed O1–H4
barrier: 3.61 ± 0.03 eV
reaction energy: 1.60 ± 0.03 eV

reactant: C=C[CH:2](F)O/[CH:1]=C/C#[N:3]
product: C=C[C@:2]1(F)O[C@H:1]1C=C=[NH:3]
bonds: broken C2–H4; formed C1–C2, N3–H4
barrier: 4.39 ± 0.03 eV
reaction energy: 1.24 ± 0.03 eV

reactant: C=CC(F)O/C=[CH:1]/C#[N:2]
product: C=CC(F)OC=[C:1]=C=[NH:2]
bonds: broken C1–H3; formed N2–H3
barrier: 4.58 ± 0.03 eV
reaction energy: 1.61 ± 0.03 eV

* * *

reactant: CC#C/[CH:1]=C/[O:2][CH:3](C=[CH2:4])COC
product: CC#C[CH:1](C=[O:2])[CH2:4]/C=[CH:3]/COC
bonds: broken O2–C3; formed C1–C4
barrier: 1.26 ± 0.02 eV
reaction energy: -0.58 ± 0.02 eV

* * *

reactant: C=C[CH:3](C=[CH2:4])[O:2]/C=[CH:1]/N
product: C=C/[CH:3]=C/[CH2:4][CH:1](N)C=[O:2]
bonds: broken O2–C3; formed C1–C4
barrier: 0.95 ± 0.03 eV
reaction energy: -1.04 ± 0.03 eV

reactant: N/C=C/OC([CH:1]=[CH2:2])[CH:3]=[CH2:4]
product: N/C=C/O[C@H]1[C@H:1]2[CH2:2][CH2:4][C@@H:3]12
bonds: formed C1–C3, C2–C4
barrier: 2.51 ± 0.03 eV
reaction energy: 0.41 ± 0.03 eV

reactant: C=CC(C=C)O/[CH:1]=C/[NH2:2]
product: C=CC(C=C)O[CH2:1]C=[NH:2]
bonds: broken N2–H3; formed C1–H3
barrier: 2.82 ± 0.03 eV
reaction energy: -0.08 ± 0.03 eV

reactant: C=CC(O/C=[CH:1]/N)[CH:2]=[CH2:3]
product: C=C[C@@H]1OC=[C:1](N)[C@H:2]1[CH3:3]
bonds: broken C1–H4; formed C1–C2, C3–H4
barrier: 3.85 ± 0.03 eV
reaction energy: -1.04 ± 0.03 eV

* * *

reactant: C=C[CH:3](C#[CH:4])[O:2]/C=[CH:1]/CCO
product: C=C[CH:3]=C=[CH:4][CH:1](C=[O:2])CCO
bonds: broken O2–C3; formed C1–C4
barrier: 1.43 ± 0.02 eV
reaction energy: -1.01 ± 0.02 eV

reactant: C=C[CH:3](C#[CH:4])[O:2]/[CH:1]=C/CCO
product: C=C[CH:3]=C=[CH2:4].OCCC=[C:1]=[O:2]
bonds: broken C1–H5, O2–C3; formed C4–H5
barrier: 2.15 ± 0.02 eV
reaction energy: 0.01 ± 0.02 eV

reactant: C#CC(C=C)O/[CH:2]=[CH:1]/CC[OH:3]
product: C#C[C@@H](C=C)O[C@H:2]1[CH2:1]CC[O:3]1
bonds: broken O3–H4; formed C1–H4, C2–O3
barrier: 2.96 ± 0.02 eV
reaction energy: -0.65 ± 0.02 eV

reactant: OCC/C=C/O[CH:1](C=[CH2:2])[C:3]#[CH:4]
product: OCC/C=C/O[C:1]1=C[CH2:2][CH:4]=[CH:3]1
bonds: broken C1–H5; formed C2–C4, C3–H5
barrier: 3.09 ± 0.02 eV
reaction energy: -1.64 ± 0.02 eV

reactant: C=C[CH:3](C#[CH:4])O/[CH:2]=[CH:1]/CCO
product: C=C[C:3]1=C=[CH:4][CH:2]([CH2:1]CCO)O1
bonds: broken C3–H5; formed C1–H5, C2–C4
barrier: 3.16 ± 0.09 eV
reaction energy: 0.43 ± 0.02 eV

* * *

reactant: [SiH3]/[CH:1]=C/[O:2][CH:3](C=[CH2:4])c1ccc(Cl)cc1
product: [SiH3][CH:1](C=[O:2])[CH2:4]/C=[CH:3]/c1ccc(Cl)cc1
bonds: broken O2–C3; formed C1–C4
barrier: 1.44 ± 0.04 eV
reaction energy: -0.76 ± 0.04 eV

* * *

reactant: Cc1ccc([CH:3](C=[CH2:4])[O:2]C=[CH2:1])cc1
product: Cc1ccc(/[CH:3]=C/[CH2:4][CH2:1]C=[O:2])cc1
bonds: broken O2–C3; formed C1–C4
barrier: 1.39 ± 0.02 eV
reaction energy: -0.89 ± 0.02 eV

reactant: C=C[CH:3](c1ccc(C)c[cH:4]1)[O:2]C=[CH2:1]
product: C=C/[CH:3]=C1\C=CC(C)=C[CH:4]1[CH2:1]C=[O:2]
bonds: broken O2–C3; formed C1–C4
barrier: 1.84 ± 0.02 eV
reaction energy: 0.32 ± 0.02 eV

reactant: C=C[CH:3](c1ccc(C)cc1)[O:2][CH:1]=C
product: C=C[C:3](c1ccc(C)cc1)=[O:2].C=[CH2:1]
bonds: broken C1–O2, C3–H4; formed C1–H4
barrier: 2.76 ± 0.03 eV
reaction energy: 0.09 ± 0.02 eV

reactant: C=CO[CH:1](C=C)[c:2]1ccc(C)c[cH:3]1
product: C=CO[C@@:1]1(C=C)[C@@H:2]2C=CC(C)=C[C@H:3]12
bonds: broken C1–H4; formed C1–C3, C2–H4
barrier: 3.47 ± 0.09 eV
reaction energy: 1.47 ± 0.02 eV